Calculated reactions (gas phase, no zero-point energy; relative to separate molecules; products in contact; ±4 kJ/mol)

reactant: COC(=O)[O:2][CH2:1]N(C)C.[O-][N+]#[CH:3]
product: COC(=O)[O:2]/[CH:3]=N\[O-].C[N+](C)=[CH2:1]
bonds: broken C1-O2; formed O2-C3
barrier: 118 kJ/mol
reaction energy: 88 kJ/mol

reactant: C#[N+:3][O-:4].COC(=O)[O:2][CH2:1]N(C)C
product: C#[N:3].COC(=O)[O:2][O-:4].C[N+](C)=[CH2:1]
bonds: broken C1-O2, N3-O4; formed O2-O4
barrier: 300 kJ/mol
reaction energy: 208 kJ/mol